[R]C1=CCC1 with methoxide (hydrogen transfer between molecules): computed barriers against R (gas phase, electronic energies; relative to the pair in contact; products in contact; lowest routes found; from a machine-learned potential)

R = bromo: BrC1=CCC1.C[O-] → BrC1=[C-]CC1.CO

R,barrier / kcal/mol,reaction energy / kcal/mol
bromo,2.4 ± 0.5,+0.1 ± 0.5
acetoxy,3.4 ± 0.4,+1.7 ± 0.4
ethynyl,3.9 ± 0.3,+2.7 ± 0.3
methylsulfonyl,4.6 ± 0.7,+3.1 ± 0.7
chloromethyl,7.2 ± 0.6,+6.3 ± 0.6
benzyl,13.8 ± 0.5,+11.2 ± 0.5